Isomers, calculated energies in kJ/mol (gas phase, no zero-point energy; best shapes found; from a machine-learned potential, ±2 kJ/mol)

NC1C(=O)N/C1=C\O < N=C(CO)C(N)=C=O < NC1C(O)=N/C1=C\O < N[C@H]1[C@@]2(C=O)N[C@@]12O
0, 25, 62, 200